Isomers by computed energy, kcal/mol (gas phase, no zero-point energy; best shapes found; from a machine-learned potential)

| isomer | energy |
|---|---|
| O=C(O)C=C=CBr | 0.0 |
| O=C(O)C1C=C1Br | 17.8 ± 0.5 |
| O=C(O)/C=C/[C]Br | 43.2 ± 2.1 |
| OC(O)=C1C=C1Br | 58.9 ± 0.5 |

---

| isomer | energy |
|---|---|
| OC/C=C\C=S | 0.0 |
| OCCC=C=S | 2.5 ± 0.4 |
| S[C@]12C[C@H]1CO2 | 22.3 ± 0.4 |
| OC[C@@H]1[C@@H]2S[C@H]12 | 26.3 ± 0.4 |
| OCC1C=C1S | 31.5 ± 0.4 |

---

| isomer | energy |
|---|---|
| C=C(C=O)CC | 0.0 |
| CC/C=C/C=O | 0.4 ± 0.2 |
| CC/C=C\C=O | 3.1 ± 0.2 |
| CCC1=CC1O | 40.2 ± 0.2 |
| CCC1(O)C=C1 | 41.6 ± 0.2 |

---

| isomer | energy |
|---|---|
| S=C=CCc1ccco1 | 0.0 |
| S=C=C/C=C1/CC=CO1 | 11.3 ± 0.6 |
| SC1=CC1c1ccco1 | 27.1 ± 0.6 |

---

| isomer | energy |
|---|---|
| FC(F)(F)C1(Cl)C=C1 | 0.0 |
| FC(F)(F)C1=CC1Cl | 3.4 ± 0.6 |
| FC(F)=C=CC(F)Cl | 7.3 ± 0.6 |
| FC1(F)[C@H]2[C@@H](Cl)[C@]21F | 17.4 ± 0.6 |

---

| isomer | energy |
|---|---|
| CC1=[N+](C)C(F)CO1 | 0.0 |
| C/C(O)=[N+](C)/C=C/F | 20.0 ± 0.6 |
| CC(=O)/[N+](C)=C\CF | 24.4 ± 0.6 |
| C/[O+]=C(C)\N=C/CF | 29.6 ± 0.6 |
| C/C(O)=[N+]1/CC1CF | 30.6 ± 0.6 |